Calculated reactions, lowest barriers found (gas phase, no zero-point energy; reactants and products apart; ±0.5 kcal/mol)

Start: CN(O)C(S)=C=N

| product | barrier (kcal/mol) | reaction energy (kcal/mol) | kind |
|---|---|---|---|
| CN([O-])C(S)=C=[NH2+] | 22.3 | +13.5 | [1,5] hydrogen shift |
| CN(O)C([S-])=C=[NH2+] | 26.6 | -4.2 | [1,4] hydrogen shift |
| C/N=C(\S)C(=N)O | 36.8 | -66.5 | [1,3] shift of a group |
| C/N=C(\S)C#N.O | 40.0 | -51.4 | loss of water |
| CN(O)C(=S)C#N.[H][H] | 43.6 | -7.9 | loss of hydrogen |

Start: CSC1=N[SiH2]1.F/C=C1/CNO1

| product | barrier (kcal/mol) | reaction energy (kcal/mol) | kind |
|---|---|---|---|
| CSC1=N[SiH2]ONC/C1=C/F | 23.4 | -101.0 |  |